Easiest reactions found, calculated (gas phase, no zero-point energy; relative to separate molecules; products apart, ions in contact; closed-shell steps only; from a machine-learned potential, ±0.6 kcal/mol)

product, barrier, reaction energy (kcal/mol)

# OCCC(S)=C(F)F
C=C(S)C(F)F.C=O	45.5	14.5  (loss of formaldehyde)
C=CC(S)=C(F)F.O	69.6	9.3  (loss of water)
OCC=C=C(F)F.S	93.2	39.1  (loss of hydrogen sulfide)
C=O.CC(S)=C(F)F	93.7	18.4  (loss of formaldehyde)
OCC/C(F)=C(/F)S	102.2	3.5


# C=C(CC)CS.CON1CC1=O
C/C=C(/CS)CC1(O)CN1OC	26.3	-27.4  (addition)


# FC1=CNCN1
C=[NH+][CH-]C(=N)F	39.5	10.7  (ring opening)
FC1=C[NH2+]C[N-]1	56.7	24.0  (hydrogen shift)
FC1=NCN=C1.[H][H]	66.1	8.1  (loss of hydrogen)
FC1=[NH+][CH-]NC1	66.9	30.8  (hydrogen shift)
C=NC(F)C=N	71.5	-0.5
Fc1c[nH][c-][nH+]1.[H][H]	71.7	27.5  (loss of hydrogen)


# CCC/C(C)=C1/C=CC=[S+]1
C=C.CC(C)=C1C=CC=[S+]1	62.8	23.4  (loss of ethylene)
C[C@@H]1CCC[C@H]2C=CC1=[S+]2	94.8	20.8
C[C@@H]1C[C@@H](C)[C@H]2C=CC1=[S+]2	120.1	38.3